Isomers by computed energy, kcal/mol (gas phase, electronic energies; best shapes found; machine-learned potential)

CC(Cl)(C#N)CBr  0
C[C@H](Cl)[C@H](Br)C#N  0
CCC(Cl)(Br)C#N  6 ± 1
CCC1(Cl)N=C1Br  36 ± 1
CCC1(Br)N=C1Cl  36 ± 1

---

CCC1CN=C(CO)C1  0
OCC1=NCCCCC1  2 ± 1
CCCC1CN=C1CO  25 ± 1
C=N/C(=C\CCC)CO  26 ± 1
C=NC1(CCCC)CO1  32 ± 1

---

CNP(O)C1PS1  0
C/[NH+]=P(/O)=C(/P)[S-]  13 ± 1
CNP(O)C(=P)S  15 ± 1
C[NH2+]P(O)C(=P)[S-]  18 ± 1

---

C[C@@H]1[C@@H]2CC(=O)C(=O)[C@@]21C  0
CC1=C2O[C@H](C)[C@@H]1CC2=O  82 ± 2
C=C1C2=C(O)C[C@H]1[C@@H](C)O2  83 ± 2

---

C=CPOC(=O)Br  0
O=C(Br)OC1CP1  14 ± 1
O=C(Br)OCC=P  15 ± 1

---

CO/C=C1/B(N)SC1=O  0
COC(=O)C1=CB(N)S1  1 ± 1
NB1SC2=C(O)COC12  22 ± 1
COC1B(N)SC1=C=O  26 ± 1
COC(B=[NH2+])C([S-])=C=O  84 ± 2